Computed reactions, easiest found (gas phase, electronic energies; relative to separate molecules; closed-shell steps only; machine-learned potential, ±4 kJ/mol)

{"reactant": "C=CC(=C)OC.CN(C)/C=C/S", "reactions_kj_mol": [{"product": "C=C(CCC(C=S)N(C)C)OC", "reaction_energy": -70, "barrier": 109, "type": "addition"}, {"product": "C=C=C(CC(S)CN(C)C)OC", "reaction_energy": -9, "barrier": 233, "type": "addition"}, {"product": "C=CC(=C)O[C@H]([C@@H](C)S)N(C)C", "reaction_energy": -97, "barrier": 306}]}


{"reactant": "C=CN(C)C.CN(C)/C=C/C(N)=O", "reactions_kj_mol": [{"product": "CN(C)/C=C/C(=N)OCCN(C)C", "reaction_energy": 15, "barrier": 259, "type": "addition"}]}


{"reactant": "C=CN(C)C.CN(C)/C=C/CO", "reactions_kj_mol": [{"product": "CC(OC/C=C/N(C)C)N(C)C", "reaction_energy": -68, "barrier": 146, "type": "addition"}]}


{"reactant": "C=CN(C)C.CN(C)/C=C/C(=O)O", "reactions_kj_mol": [{"product": "CN(C)/C=C/C(=O)OCCN(C)C", "reaction_energy": -35, "barrier": 210, "type": "addition"}, {"product": "CN(C)/C=C\\C(CC(=O)O)N(C)C", "reaction_energy": -26, "barrier": 340, "type": "addition"}]}